Calculated start, saddle point and product (electronic energies, gas phase; ±3 kJ/mol)

OSC#CC1=NOC1C#CF → OSC1=C=C=NOC=C=C1F ([3,3] sigmatropic shift)

13
reactant, positions in Å
O 1.3 -2.3 3.2
S 2.5 -1.5 2.4
C 1.6 -1.0 1.0
C 1.0 -0.6 0.0
C 0.4 -0.1 -1.1
N 0.1 -0.7 -2.2
O -0.6 0.4 -2.7
C -0.4 1.1 -1.5
C -1.5 1.5 -0.8
C -2.5 1.9 -0.1
F -3.5 2.2 0.6
H 1.3 -3.2 2.8
H 0.3 2.0 -1.7

13
transition state, 135 kJ/mol above the reactant
O -0.4 -1.3 3.1
S 1.0 -0.5 2.5
C 0.6 -0.4 0.9
C 1.2 -0.8 -0.3
C 0.8 -0.3 -1.5
N 0.4 -0.8 -2.7
O -0.4 0.3 -3.0
C -0.1 1.0 -1.8
C -1.0 1.2 -0.7
C -0.9 0.8 0.5
F -1.5 1.0 1.7
H -0.3 -2.2 3.0
H 0.5 1.9 -2.0

13
product, -9 kJ/mol relative to the reactant
O 0.2 -0.1 3.4
S 0.9 -1.2 2.4
C 0.6 -0.6 0.8
C 1.4 -0.8 -0.2
C 1.2 -0.7 -1.5
N 1.0 -0.5 -2.7
O -0.2 0.3 -2.9
C -0.5 1.1 -1.9
C -0.8 0.7 -0.7
C -0.7 0.0 0.5
F -1.8 -0.2 1.3
H -0.8 -0.3 3.5
H -0.4 2.1 -2.1

Bond lengths, start to saddle to product (Å; atoms in order): C5–C8 1.50, 1.55, 2.53; C3–C10 5.11, 1.95, 1.48